Calculated start, saddle point and product (gas phase, electronic energies; ±0.6 kcal/mol)

CN[C@@H](C)C[C@H](C)O → C/C=C/C(C)O.CN (loss of methylamine)

23
reactant, positions in Å
C 1.587 -1.269 1.332
N 1.827 -0.229 0.339
C 0.758 0.762 0.197
C 1.366 2.023 -0.400
C -0.365 0.261 -0.712
C -1.413 -0.646 -0.077
C -2.446 -1.080 -1.100
O -2.036 -0.011 1.037
H 0.947 -2.052 0.930
H 1.121 -0.888 2.250
H 2.536 -1.732 1.593
H 2.668 0.264 0.603
H 0.323 1.007 1.175
H 2.178 2.399 0.224
H 0.617 2.809 -0.485
H 1.765 1.816 -1.393
H 0.091 -0.247 -1.566
H -0.903 1.130 -1.109
H -0.942 -1.530 0.350
H -3.197 -1.718 -0.638
H -1.976 -1.623 -1.919
H -2.947 -0.205 -1.521
H -2.512 0.755 0.706

23
transition state, 64.3 kcal/mol above the reactant
C 2.017 -1.271 1.218
N 1.730 -0.308 0.150
C 0.520 0.642 0.378
C 0.992 2.078 0.295
C -0.387 0.161 -0.728
C -1.631 -0.531 -0.268
C -2.458 -1.042 -1.434
O -2.472 0.292 0.593
H 1.110 -1.840 1.411
H 2.316 -0.757 2.129
H 2.807 -1.948 0.905
H 2.562 0.202 -0.133
H 0.148 0.411 1.378
H 1.793 2.301 1.003
H 0.158 2.742 0.510
H 1.343 2.300 -0.714
H 1.088 -0.667 -0.743
H -0.618 0.952 -1.449
H -1.387 -1.372 0.389
H -3.384 -1.491 -1.081
H -1.896 -1.773 -2.012
H -2.710 -0.212 -2.098
H -2.593 1.121 0.122

23
product, 15.3 kcal/mol relative to the reactant
C 2.599 -1.595 1.239
N 2.988 -0.965 -0.022
C -0.052 1.060 0.156
C 0.969 2.075 -0.243
C -1.289 0.987 -0.332
C -2.293 -0.053 0.057
C -2.774 -0.845 -1.146
O -3.402 0.525 0.751
H 1.547 -1.866 1.191
H 2.714 -0.875 2.047
H 3.168 -2.491 1.498
H 3.969 -0.724 -0.000
H 0.260 0.325 0.893
H 1.861 1.576 -0.620
H 1.272 2.677 0.614
H 0.578 2.743 -1.009
H 2.872 -1.615 -0.786
H -1.616 1.710 -1.077
H -1.840 -0.729 0.784
H -3.528 -1.569 -0.845
H -1.944 -1.367 -1.620
H -3.215 -0.174 -1.888
H -3.796 1.184 0.177

Bond lengths, start to saddle to product (Å; atoms in order): N2–C3 1.46, 1.55, 3.66; C5–H17 1.09, 1.69, 4.93; N2–H17 2.58, 1.16, 1.01